Easiest reactions found, calculated (electronic energies, gas phase; reactants and products apart; closed-shell steps only)

{"reactant": "C/C=C(\\CCl)C(C)(C)ON", "reactions_kj_mol": [{"product": "C=CC(=C)C(C)(C)ON.Cl", "barrier": 192, "reaction_energy": 72, "error": 3, "type": "loss of hydrogen chloride"}]}

{"reactant": "C=C(C=N)CSC(C)=O", "reactions_kj_mol": [{"product": "C=C(C=N)COC(C)=S", "barrier": 188, "reaction_energy": 61, "error": 3, "type": "[3,3] sigmatropic shift"}, {"product": "CC(=O)SCC1=CNC1", "barrier": 240, "reaction_energy": 85, "error": 3, "type": "ring closure (ring of 4)"}, {"product": "CC12NC=C(CO1)CS2", "barrier": 268, "reaction_energy": 167, "error": 3}, {"product": "CC1(O)CC(=C=N)CS1", "barrier": 278, "reaction_energy": 40, "error": 3}, {"product": "C=C(C=N)CS.C=C=O", "barrier": 286, "reaction_energy": 142, "error": 3, "type": "loss of ketene"}, {"product": "C=C(C=N)CSC(=C)O", "barrier": 305, "reaction_energy": 90, "error": 3, "type": "[1,3] hydrogen shift"}, {"product": "CC(=O)SCC1(C)C=N1", "barrier": 306, "reaction_energy": 99, "error": 9}, {"product": "C#N.C=CCSC(C)=O", "barrier": 434, "reaction_energy": 56, "error": 3, "type": "loss of hydrogen cyanide"}]}

{"reactant": "CC#C/C=C/N.OC1=CNC1Br", "reactions_kj_mol": [{"product": "CC1=C=C[C@@H](N)[C@H]2N[C@H](Br)[C@@]12O", "barrier": 119, "reaction_energy": -107, "error": 4, "type": "[4+2] cycloaddition"}]}

{"reactant": "C=CP1COCC(C)=N1", "reactions_kj_mol": [{"product": "C=C/P=N/C(=C)C.C=O", "barrier": 188, "reaction_energy": 135, "error": 3, "type": "retro-[4+2] cycloaddition"}, {"product": "C=C1COCP(=CC)=N1", "barrier": 260, "reaction_energy": 113, "error": 3, "type": "[1,6] hydrogen shift"}, {"product": "C=CP1COCC(=C)N1", "barrier": 283, "reaction_energy": 9, "error": 3, "type": "[1,3] hydrogen shift"}, {"product": "C#C.CC1COCP=N1", "barrier": 290, "reaction_energy": 202, "error": 3, "type": "loss of acetylene"}, {"product": "C=C/P(=C\\[O-])=[NH+]/C(=C)C", "barrier": 328, "reaction_energy": 5, "error": 3}, {"product": "C=C/P=N/C(C)=C\\OC", "barrier": 384, "reaction_energy": 75, "error": 3}]}